Calculated reactions, lowest barriers found (gas phase, electronic energies; reactants and products apart; closed-shell steps only)

# CC(Br)OC1(Br)COC1

| product | barrier (kJ/mol) | reaction energy (kJ/mol) |
|---|---|---|
| Br.C=COC1(Br)COC1 | 181 ± 3 | +116 ± 3 |
| Br.CC(Br)OC1=COC1 | 191 ± 3 | +116 ± 3 |
| C[C@@H](Br)O[C@@]1(CBr)CO1 | 218 ± 3 | -10 ± 3 |
| C=C(Br)OC(C)Br.C=O | 306 ± 3 | +51 ± 3 |
| C=CBr.OC1(Br)COC1 | 315 ± 3 | +95 ± 3 |

# CSC#CN=O.O=NC(=S)N1N2ON21

| product | barrier (kJ/mol) | reaction energy (kJ/mol) |
|---|---|---|
| CSC1=C=[N+]([O-])SC1(N=O)N1N2ON21 | -9 ± 9 | -110 ± 9 |

# CCNC(=N)CP

| product | barrier (kJ/mol) | reaction energy (kJ/mol) |
|---|---|---|
| CC/N=C(/N)CP | 194 ± 2 | +7 ± 2 |
| CCN/C(N)=C\P | 246 ± 2 | +26 ± 2 |
| C=C.N=C(N)CP | 361 ± 2 | +90 ± 2 |
| CCN=C=N.CP | 393 ± 2 | +94 ± 2 |
| CCNC#N.CP | 432 ± 2 | +77 ± 2 |

# CC1(N)[BH2-][NH2+]/C(=C/N)N1

| product | barrier (kJ/mol) | reaction energy (kJ/mol) |
|---|---|---|
| CC(=N)[BH2-][NH2+]/C(N)=C/N | 196 ± 3 | -3 ± 3 |

# CC(C)=C1[C@@H](O)OC[C@]1(C)O

| product | barrier (kJ/mol) | reaction energy (kJ/mol) |
|---|---|---|
| CC(C)=C(C=O)C(C)(O)CO | 198 ± 2 | +40 ± 2 |

# CO[C@@H]1C[C@@H](C)N(C)[Si@H](C)O1

| product | barrier (kJ/mol) | reaction energy (kJ/mol) |
|---|---|---|
| CO/C=C/[C@@H](C)N(C)[Si@H](C)O | 270 ± 3 | +58 ± 3 |
| C=CC[C@@H](OC)O[Si@@H](C)NC | 312 ± 3 | +61 ± 3 |
| C/N=C(\C)CC(OC)O[SiH2]C | 328 ± 3 | +135 ± 3 |
| C.C[C@@H]1CC(=O)O[Si@@H](C)N1C | 387 ± 9 | -55 ± 3 |